Calculated relative energies of isomers, kcal/mol (gas phase, no zero-point energy; best shapes found; from a machine-learned potential)

| isomer | energy |
|---|---|
| N#C/C(F)=C\S | 0.0 |
| N#CC(F)C=S | 5.5 ± 0.4 |
| N=C=C(F)C=S | 24.2 ± 0.4 |

---

| isomer | energy |
|---|---|
| COC1(C(=O)C=N)C=C1 | 0.0 |
| COC1(C2=CNO2)C=C1 | 60.0 ± 0.6 |
| COC1(C2[C]NO2)C=C1 | 88.4 ± 0.6 |

---

| isomer | energy |
|---|---|
| CC1NC(=O)NC1(C)C | 0.0 |
| C[C@@H]1NC(=O)C[C@@]1(C)N | 8.4 ± 0.6 |
| CC1N=C(O)NC1(C)C | 16.1 ± 0.6 |
| CC(N=C=O)C(C)(C)N | 19.3 ± 0.6 |
| C[C@@H]1N=C(O)C[C@@]1(C)N | 20.4 ± 0.6 |
| C/C(=N\[C-]=O)C(C)(C)[NH3+] | 84.8 ± 0.6 |

---

| isomer | energy |
|---|---|
| N#CC1=CCCCS1 | 0.0 |
| CC1CC=C(C#N)S1 | 0.3 ± 0.6 |
| N#C[C@@]12CC[C@@H](C1)S2 | 10.3 ± 0.6 |
| C=CC/C=C(/S)C#N | 22.6 ± 0.6 |
| C=CCCC(=S)C#N | 22.9 ± 0.6 |
| C=CCSC(=C)C#N | 22.9 ± 0.6 |
| C1=NCC2CCC=1S2 | 54.1 ± 0.6 |
| C1=NC2CCC=1SC2 | 58.5 ± 0.6 |

---

| isomer | energy |
|---|---|
| NC1N=CC=C(SO)C1=O | 0.0 |
| NC1C(=O)C(=S)C=CN1O | 21.8 ± 0.7 |
| NC1C(=O)C(=S)C=C[NH+]1[O-] | 51.2 ± 0.7 |
| O=C1C2=CCN(O)C1NS2 | 69.4 ± 0.7 |

---

| isomer | energy |
|---|---|
| C[Si](C)(C)C(O)C(=O)CO | 0.0 |
| C[Si](C)(C)C(O)/C(O)=C\O | 16.1 ± 0.7 |
| C[Si](C)(C)[C@@H]1O[C@@]1(O)CO | 19.2 ± 0.7 |
| C[Si](C)(C)[C@@H](O)[C@]1(O)CO1 | 21.6 ± 0.7 |

---

| isomer | energy |
|---|---|
| NN/C(=C/S)CO | 0.0 |
| NNC(C=S)CO | 5.1 ± 0.5 |
| NNC1COSC1 | 5.8 ± 0.5 |
| NN[C@@H]1CO[C@H]1S | 14.0 ± 0.5 |

---

| isomer | energy |
|---|---|
| COC1(F)CCCS1 | 0.0 |
| COC(=S)CCCF | 8.3 ± 0.6 |
| C=CCC(F)(S)OC | 20.7 ± 0.6 |
| CO/C(F)=C\CCS | 23.1 ± 0.6 |

---

| isomer | energy |
|---|---|
| O=C1CO[C@@H](O)[C@H]1O | 0.0 |
| O=CC(O)C(=O)CO | 3.8 ± 0.3 |
| O=C/C(O)=C(\O)CO | 5.6 ± 0.3 |
| O/C=C1/O[C@@H](O)[C@@H]1O | 31.3 ± 0.4 |

---

| isomer | energy |
|---|---|
| CN(CCl)CC=N | 0.0 |
| CN(CCl)C1CN1 | 13.0 ± 0.5 |
| [CH2-]/[NH+]=C/N(C)CCl | 38.0 ± 0.5 |
| CN([C]CN)CCl | 40.1 ± 0.5 |
| C[NH+](CCl)C1[CH-]N1 | 88.2 ± 0.5 |